Lowest calculated barriers found (electronic energies, gas phase; products apart; closed-shell steps only)

From C[C@@H]1CCC=C[C@H]1CC(=O)O

| product | barrier (kcal/mol) | reaction energy (kcal/mol) |
|---|---|---|
| C[C@@H]1CCC[C@H]2OC(=O)C[C@@H]12 | 61.8 ± 0.5 | -9.4 ± 0.5 |
| C[C@@H]1CC[C@@H]2C[C@H]1CC(=O)O2 | 64.4 ± 0.4 | -5.6 ± 0.5 |
| C[C@@H]1C=CCC[C@H]1C.O=C=O | 75.7 ± 0.5 | -4.8 ± 0.4 |
| C[C@@H]1CCC=C[C@H]1C=C=O.O | 79.7 ± 0.5 | 37.5 ± 0.4 |
| C[C@@H]1CCC[C@H]2OC(O)=C[C@@H]12 | 82.1 ± 0.5 | 16.2 ± 0.5 |


From FC(F)(F)OC1C=CCCC1

| product | barrier (kcal/mol) | reaction energy (kcal/mol) |
|---|---|---|
| C1=CCCC=C1.OC(F)(F)F | 51.0 ± 0.8 | 14.3 ± 0.8 |
| C=C.C=C/C=C/OC(F)(F)F | 68.4 ± 0.8 | 46.7 ± 0.8 |
| FC(F)(F)O[C@@H]1C[C@@H]2CC[C@@H]21 | 87.9 ± 2.1 | 29.5 ± 0.8 |


From ClC1C=CCCC1

| product | barrier (kcal/mol) | reaction energy (kcal/mol) |
|---|---|---|
| C1=CCCC=C1.Cl | 45.5 ± 0.5 | 17.9 ± 0.5 |
| ClCC1C=CCC1 | 74.6 ± 0.5 | 5.2 ± 0.5 |


From NC[C@@H]1C=CCC[C@@H]1C(N)=O

| product | barrier (kcal/mol) | reaction energy (kcal/mol) |
|---|---|---|
| NC/C=C/C1CCC=C(N)O1 | 62.2 ± 0.8 | 32.4 ± 0.8 |
| NC[C@@H]1C[C@H]2CC[C@@H]1C(=O)N2 | 77.9 ± 0.8 | -9.3 ± 0.8 |
| NC[C@H]1[C@@H]2CC=C[C@H]1O[C@@H]2N | 82.6 ± 0.8 | 22.1 ± 0.8 |
| NC(=O)NCC1C=CCCC1 | 88.8 ± 0.8 | -6.5 ± 0.8 |


From CP(C)[C@@H]1C=CCC[C@H]1C1CC1

| product | barrier (kcal/mol) | reaction energy (kcal/mol) |
|---|---|---|
| C=C/C=C\P(C)C.C=CC1CC1 | 68.6 ± 0.9 | 42.5 ± 0.8 |


From CC(C)[C@@H]1C=CCC[C@@H]1S

| product | barrier (kcal/mol) | reaction energy (kcal/mol) |
|---|---|---|
| CC(C)[C@@H]1C[C@H]2CC[C@@H]1S2 | 58.3 ± 2.1 | -11.5 ± 0.7 |
| CC(C)C/C=C\CCC=S | 75.5 ± 0.7 | 21.1 ± 0.7 |
| CC/C=C\C(C=S)C(C)C | 80.6 ± 0.7 | 19.4 ± 0.7 |